Cl[SiH2]c1ccccc1 with 12 partners: lowest calculated barriers found (gas phase, no zero-point energy; reactants and products apart; from a machine-learned potential, ±0.8 kcal/mol)

boron trifluoride: FB(F)Cl.F[SiH2]c1ccccc1, barrier 25 kcal/mol, ΔE +7 kcal/mol
hydrogen fluoride: Cl.F[SiH2]c1ccccc1, barrier 26 kcal/mol, ΔE -8 kcal/mol
methyl azide: CN1N=N[C@]2([SiH2]Cl)C=CC=C[C@H]12, barrier 31 kcal/mol, ΔE +6 kcal/mol
hydrogen chloride: Cl[SiH](Cl)c1ccccc1.[H][H], barrier 32 kcal/mol, ΔE -21 kcal/mol
1,3-butadiene: C=C[C@H]1C[C@@H]2C=C[C@H]1C=C2[SiH2]Cl, barrier 33 kcal/mol, ΔE +2 kcal/mol
isoprene: CC1=CC[C@]2([SiH2]Cl)C=CC=C[C@@H]2C1, barrier 35 kcal/mol, ΔE -9 kcal/mol
dimethylamine: CN(C)[SiH](Cl)c1ccccc1.[H][H], barrier 36 kcal/mol, ΔE -15 kcal/mol
methyl vinyl ether: CO[C@H]1C[C@H]2C=C[C@@H]1C([SiH2]Cl)=C2, barrier 36 kcal/mol, ΔE +1 kcal/mol
formic acid: OCO[SiH](Cl)c1ccccc1, barrier 36 kcal/mol, ΔE -32 kcal/mol
methylamine: CN[SiH](Cl)c1ccccc1.[H][H], barrier 36 kcal/mol, ΔE -14 kcal/mol
vinyl alcohol: O[C@H]1C[C@H]2C=C[C@@H]1C([SiH2]Cl)=C2, barrier 37 kcal/mol, ΔE 0 kcal/mol
imidazole: Cl[SiH2]C1=C[C@H]2C=C[C@@H]1[C@H]1N=CN[C@@H]21, barrier 42 kcal/mol, ΔE +16 kcal/mol